Calculated reactions, lowest barriers found (gas phase, no zero-point energy; relative to separate molecules; from a machine-learned potential)

**C=CC=C.N#CCS(=O)(=O)Cl**
* O=S(=O)(Cl)CC1=NCC=CC1, ΔE -128 ± 3 kJ/mol, activation energy 105 ± 3 kJ/mol  ([4+2] cycloaddition)
* C=CCCN=C=CS(=O)(=O)Cl, ΔE 3 ± 3 kJ/mol, activation energy 178 ± 3 kJ/mol  (addition)
* C/C=C\CC(C#N)S(=O)(=O)Cl, ΔE -103 ± 3 kJ/mol, activation energy 181 ± 3 kJ/mol  (addition)
* C=CC(C)OS(=O)(Cl)=CC#N, ΔE 84 ± 3 kJ/mol, activation energy 184 ± 3 kJ/mol  (addition)
* C=CC(Cl)CS(=O)(=O)CC#N, ΔE -88 ± 3 kJ/mol, activation energy 221 ± 3 kJ/mol
* C=CCCOS(=O)(Cl)=CC#N, ΔE 94 ± 3 kJ/mol, activation energy 235 ± 4 kJ/mol  (addition)
* N#CCS1(=O)(Cl)CC=CCO1, ΔE 127 ± 3 kJ/mol, activation energy 243 ± 4 kJ/mol  ([4+2] cycloaddition)
* C=CC1COS1(=O)(Cl)CC#N, ΔE 105 ± 3 kJ/mol, activation energy 247 ± 9 kJ/mol  ([2+2] cycloaddition)